Calculated reaction path (electronic energies, gas phase; machine-learned potential, ±0.7 kcal/mol)

C=CCOOC → C=CC=O.CO (loss of methanol)

14
reactant, positions in Å
C -0.18 -1.09 0.18
O -0.01 0.21 -0.35
O 0.11 -0.01 -1.79
C 0.54 1.24 -2.29
C -0.34 -0.99 1.66
C -0.33 0.14 2.37
H -1.07 -1.55 -0.27
H 0.68 -1.71 -0.08
H 1.50 1.51 -1.87
H -0.20 2.02 -2.07
H 0.62 1.09 -3.36
H -0.46 -1.95 2.16
H -0.20 1.10 1.89
H -0.44 0.11 3.44

14
transition state, 40.0 kcal/mol above the reactant
C -1.07 -0.85 0.13
O -1.00 0.33 -0.53
O 1.30 -0.45 -2.03
C 1.74 0.84 -2.16
C -0.90 -0.78 1.62
C -0.74 0.35 2.30
H -1.98 -1.39 -0.15
H -0.26 -1.46 -0.31
H 2.41 1.13 -1.35
H 0.83 1.46 -2.07
H 2.17 1.04 -3.14
H -0.93 -1.74 2.14
H -0.71 1.30 1.79
H -0.63 0.35 3.38

14
product, -54.4 kcal/mol relative to the reactant
C -1.48 -0.30 -0.30
O -1.54 0.67 -1.03
O 1.07 -1.19 -1.13
C 1.75 0.05 -0.96
C -1.06 -0.25 1.12
C -0.82 0.92 1.72
H -1.76 -1.30 -0.68
H 0.69 -1.19 -2.01
H 2.18 0.03 0.04
H 1.06 0.89 -1.04
H 2.56 0.17 -1.68
H -0.97 -1.19 1.64
H -0.93 1.84 1.17
H -0.53 0.97 2.76

Changing bonds at start, saddle and product (Å; atoms numbered as listed): C1-H8 1.09, 1.11, 2.90; O2-O3 1.46, 2.85, 3.21; O3-H8 2.48, 2.52, 0.96


CN/C(SC)=C1\NOC[SiH2]1 → C/N=C(\SC)C(=N)[SiH2]CO

22
reactant, positions in Å
C -0.32 1.16 3.09
N 0.33 0.40 2.04
C -0.20 0.34 0.75
S -1.80 1.07 0.56
C -2.64 -0.07 -0.56
C 0.46 -0.27 -0.27
N 1.67 -1.02 -0.05
O 2.66 -0.53 -1.01
C 2.09 -0.77 -2.30
Si 0.28 -0.23 -2.11
H -0.46 2.22 2.85
H -1.29 0.73 3.32
H 0.30 1.09 3.99
H 1.33 0.57 2.02
H -2.33 -1.09 -0.33
H -3.70 0.05 -0.37
H -2.44 0.16 -1.60
H 2.11 -0.83 0.84
H 2.68 -0.19 -3.01
H 2.17 -1.83 -2.55
H -0.66 -1.20 -2.70
H -0.05 1.12 -2.62

22
transition state, 11.8 kcal/mol above the reactant
C 0.60 1.65 2.28
N 0.63 0.54 1.36
C -0.38 0.12 0.61
S -1.85 1.04 0.64
C -2.99 -0.07 -0.20
C -0.18 -1.03 -0.21
N 0.88 -1.82 0.11
O 2.35 -0.72 -0.32
C 2.00 -0.19 -1.57
Si 0.18 -0.73 -1.99
H 0.77 2.60 1.76
H -0.36 1.69 2.78
H 1.38 1.52 3.02
H 1.53 0.17 0.99
H -2.95 -1.05 0.25
H -3.98 0.38 -0.07
H -2.76 -0.13 -1.26
H 1.09 -1.82 1.11
H 2.03 0.91 -1.56
H 2.68 -0.55 -2.34
H 0.14 -1.95 -2.81
H -0.63 0.33 -2.63

22
product, -41.0 kcal/mol relative to the reactant
C 0.77 1.81 1.99
N 0.77 0.68 1.08
C -0.33 0.15 0.73
S -1.90 0.71 1.32
C -3.05 0.10 0.07
C -0.27 -1.08 -0.14
N -0.86 -2.17 0.19
O 2.99 -0.33 -0.45
C 2.25 0.00 -1.62
Si 0.70 -1.06 -1.77
H 0.02 2.55 1.69
H 0.53 1.48 3.00
H 1.75 2.26 2.00
H 2.42 -0.06 0.29
H -3.23 -0.97 0.17
H -3.98 0.63 0.26
H -2.69 0.33 -0.92
H -1.38 -2.05 1.07
H 1.99 1.07 -1.65
H 2.89 -0.19 -2.48
H 1.02 -2.47 -2.08
H -0.21 -0.51 -2.79

Changing bonds at start, saddle and product (Å; atoms numbered as listed): N2-H14 1.01, 1.04, 1.97; N7-O8 1.46, 1.89, 4.32; O8-H14 3.49, 1.79, 0.97


C#C[C@@H]1C(=C=C)CN[C@@H]1C → CC1C=C=CCC#CCN1 ([3,3] sigmatropic shift)

21
reactant, positions in Å
C 0.45 -1.48 -2.58
C 0.54 -0.67 -1.69
C 0.65 0.32 -0.63
C 0.55 -0.24 0.78
C 0.90 -1.44 1.16
C 1.23 -2.65 1.53
C -0.10 0.83 1.65
N -0.35 1.97 0.76
C -0.45 1.42 -0.59
C -1.84 0.86 -0.84
H 0.38 -2.20 -3.35
H 1.62 0.83 -0.72
H 2.23 -2.86 1.90
H 0.52 -3.46 1.49
H -1.04 0.46 2.06
H 0.53 1.13 2.49
H 0.45 2.59 0.79
H -0.23 2.20 -1.32
H -2.58 1.64 -0.72
H -2.06 0.06 -0.14
H -1.91 0.44 -1.84

21
transition state, 30.8 kcal/mol above the reactant
C 0.84 -1.89 -1.47
C 0.70 -0.63 -1.52
C 0.67 0.43 -0.59
C 0.54 -0.18 0.94
C 0.72 -1.44 1.10
C 0.90 -2.55 0.30
C 0.02 0.98 1.76
N -0.37 2.05 0.82
C -0.50 1.44 -0.51
C -1.85 0.78 -0.68
H 0.93 -2.73 -2.13
H 1.61 0.99 -0.60
H 1.86 -3.06 0.35
H 0.06 -3.23 0.23
H -0.83 0.65 2.34
H 0.77 1.36 2.46
H 0.36 2.74 0.79
H -0.37 2.22 -1.26
H -2.64 1.51 -0.57
H -2.00 -0.01 0.06
H -1.92 0.32 -1.67

21
product, 4.8 kcal/mol relative to the reactant
C 0.79 -1.95 -1.18
C 0.75 -0.65 -1.37
C 0.73 0.64 -1.21
C 0.32 -0.37 1.61
C 0.71 -1.43 1.18
C 1.04 -2.49 0.23
C -0.26 0.96 1.84
N -0.10 1.91 0.74
C -0.41 1.46 -0.63
C -1.75 0.74 -0.67
H 0.62 -2.66 -1.98
H 1.65 1.20 -1.39
H 2.07 -2.83 0.34
H 0.40 -3.36 0.39
H -1.33 0.83 2.04
H 0.16 1.42 2.73
H 0.85 2.27 0.76
H -0.50 2.37 -1.21
H -2.52 1.36 -0.21
H -1.71 -0.22 -0.15
H -2.03 0.55 -1.70

Changing bonds at start, saddle and product (Å; atoms numbered as listed): C3-C4 1.52, 1.65, 3.03; C1-C6 4.34, 1.89, 1.53